Addition, calculated (electronic energies, gas phase; relative to separate molecules; closed-shell steps only; ±0.8 kcal/mol)

(reaction energy; kcal/mol)
C=C(S)CO.C=CC1NC1=S → OCC(=S)CCCC1NC1=S: -28.7
C=NC1NN1.COC(O)C=O → COC(O)COCN=C1NN1: -3.8
C=C(S)CO.C=CC1NC1=S → C=C[C@H]1N=C1S[C@@](C)(S)CO: -24.1
C/C=C/SCO.O/C=C(\O)NS → C[C@H](CSCO)[C@H](O)C(=O)NS: -48.2
N=CC(=O)F.PCC/C=C\S → N[C@H](C(=O)F)[C@@H](C=S)CCP: -22.6
OC[C@]12C[C@H]1N2.S=C1CCOC1 → C1C[C@@H](SOC[C@]23C[C@H]2N3)CO1: -0.5
CSC1=C(F)P1.SC1=CCNC1 → CS[C@]1([C@H]2CNCC2=S)P[C@@H]1F: -41.6
C[C@]1(P)C[C@@H]1F.O=CC(F)Cl → C[C@]1(POC[C@@H](F)Cl)C[C@@H]1F: -27.1
C1=C(N2NO2)C1.CC1=C(O)C1O → CC1=C(O[C@H]2C[C@@H]2N2NO2)[C@H]1O: -45.9